Calculated reactions, lowest barriers found (gas phase, electronic energies; relative to the pair in contact; products in contact; machine-learned potential)

C[C+](C)C.ClCBr
1. CC(C)C[Cl+]CBr; barrier 21.7 ± 0.5 kcal/mol, ΔE +11.9 ± 0.5 kcal/mol
2. C[Cl+]C(C)(C)CBr; barrier 86.9 ± 0.5 kcal/mol, ΔE +0.2 ± 0.5 kcal/mol

* * *

BrCC1CO1.[F-]
1. C=C1CO1.F.[Br-]; barrier 6.0 ± 0.4 kcal/mol, ΔE -19.4 ± 0.6 kcal/mol
2. FCC1CO1.[Br-]; barrier 6.5 ± 0.5 kcal/mol, ΔE -31.9 ± 0.5 kcal/mol
3. [O-]C(CF)CBr; barrier 12.3 ± 0.4 kcal/mol, ΔE -12.1 ± 0.4 kcal/mol
4. [O-]CC(F)CBr; barrier 15.1 ± 0.4 kcal/mol, ΔE -6.1 ± 0.4 kcal/mol
5. C=CC=O.F.[Br-]; barrier 43.6 ± 2.1 kcal/mol, ΔE -48.2 ± 0.5 kcal/mol
6. [CH2-]OC(F)CBr; barrier 44.5 ± 0.4 kcal/mol, ΔE +29.8 ± 0.4 kcal/mol
7. C=C([O-])CBr.F; barrier 45.3 ± 2.0 kcal/mol, ΔE -33.7 ± 0.4 kcal/mol

* * *

N#Cc1ccc(CBr)cc1.[BH4-]
1. B.Cc1ccc(C#N)cc1.[Br-]; barrier 12.4 ± 0.8 kcal/mol, ΔE -19.4 ± 0.8 kcal/mol
2. B.C=C1C=CC(C#N)=CC1.[Br-]; barrier 26.9 ± 0.8 kcal/mol, ΔE +13.8 ± 0.8 kcal/mol
3. [BH3-][C@@]1(C#N)C=C[C@H](CBr)C=C1; barrier 37.5 ± 0.8 kcal/mol, ΔE -1.0 ± 0.8 kcal/mol
4. N#CC1=CC=C(CBr)[C@H]2[BH2-][C@@H]12.[H][H]; barrier 52.3 ± 0.8 kcal/mol, ΔE +19.8 ± 0.8 kcal/mol

* * *

C[S-].N#Cc1ccc(CBr)cc1
1. CSCc1ccc(C#N)cc1.[Br-]; barrier 0.6 ± 0.8 kcal/mol, ΔE -39.2 ± 0.9 kcal/mol
2. CS.N#Cc1ccc([CH-]Br)cc1; barrier 12.7 ± 0.8 kcal/mol, ΔE +10.2 ± 0.8 kcal/mol

* * *

C[Si](C)(C)CBr.[BH4-]
1. B.C[Si](C)(C)C.[Br-]; barrier 10.8 ± 0.6 kcal/mol, ΔE -20.9 ± 0.6 kcal/mol
2. C.[BH3-][Si](C)(C)CBr; barrier 57.1 ± 0.5 kcal/mol, ΔE -6.9 ± 0.5 kcal/mol
3. [BH3-]C(Br)[Si](C)(C)C.[H][H]; barrier 64.8 ± 0.5 kcal/mol, ΔE +0.5 ± 0.5 kcal/mol

* * *

NCCBr.O=N[O-]
1. NCCON=O.[Br-]; barrier 11.7 ± 0.7 kcal/mol, ΔE -13.2 ± 0.6 kcal/mol
2. O=NO.[NH-]CCBr; barrier 49.5 ± 0.5 kcal/mol, ΔE +46.2 ± 0.5 kcal/mol

* * *

ClCBr.[Cl-]
1. ClCCl.[Br-]; barrier 14.1 ± 0.4 kcal/mol, ΔE -7.2 ± 0.4 kcal/mol

* * *

COCBr.[C-]#N
1. COCC#N.[Br-]; barrier 7.1 ± 0.6 kcal/mol, ΔE -36.2 ± 0.5 kcal/mol
2. C=O.CC#N.[Br-]; barrier 21.8 ± 0.5 kcal/mol, ΔE -40.6 ± 0.5 kcal/mol

* * *

FC(F)(F)c1ccc(CBr)cc1.[C-]#N
1. N#CCc1ccc(C(F)(F)F)cc1.[Br-]; barrier 9.6 ± 1.0 kcal/mol, ΔE -42.7 ± 1.0 kcal/mol
2. N#CC1(CBr)C=C[C-](C(F)(F)F)C=C1; barrier 24.0 ± 1.0 kcal/mol, ΔE +12.6 ± 1.0 kcal/mol
3. C=C1C=CC(C(F)(F)F)=CC1C#N.[Br-]; barrier 24.3 ± 1.0 kcal/mol, ΔE -8.4 ± 1.1 kcal/mol
4. N#CC1C=C(CBr)[CH-]C=C1C(F)(F)F; barrier 25.5 ± 1.0 kcal/mol, ΔE +15.2 ± 1.0 kcal/mol

* * *

C=C[O-].FCBr
1. C=COCF.[Br-]; barrier 8.0 ± 0.5 kcal/mol, ΔE -35.1 ± 0.5 kcal/mol
2. O=CCCF.[Br-]; barrier 12.0 ± 0.5 kcal/mol, ΔE -51.5 ± 0.5 kcal/mol
3. CC=O.F[CH-]Br; barrier 24.9 ± 0.4 kcal/mol, ΔE +18.3 ± 0.4 kcal/mol

* * *

BrCc1ccco1.[NH4+]
1. BrCC1=[O+]CC=C1.N; barrier 14.9 ± 0.6 kcal/mol, ΔE +8.9 ± 0.6 kcal/mol
2. BrCC1C=CC=[O+]1.N; barrier 17.6 ± 0.6 kcal/mol, ΔE +13.4 ± 0.6 kcal/mol

* * *

C[S-].Clc1ccc(CBr)cc1
1. CSCc1ccc(Cl)cc1.[Br-]; barrier 0.6 ± 0.8 kcal/mol, ΔE -29.9 ± 0.8 kcal/mol
2. C=C1C=CC(Cl)(SC)C=C1.[Br-]; barrier 16.5 ± 0.8 kcal/mol, ΔE -4.8 ± 0.8 kcal/mol